Isomers by computed energy, kcal/mol (electronic energies, gas phase; best shapes found; from a machine-learned potential)

| isomer | energy |
|---|---|
| C/C(C/C([SiH3])=C(/C)F)=N/N | 0.0 |
| C[C@@H](F)[C@]1([SiH3])C[C@]1(C)N=N | 16.1 ± 0.7 |
| C/C(CC(=[SiH2])C(C)F)=N\N | 19.9 ± 0.7 |

| isomer | energy |
|---|---|
| CC1CCN=C(CCl)OC1 | 0.0 |
| C=CCCN(C)C(=O)CCl | 2.8 ± 0.7 |
| CN1CC=CCC1(O)CCl | 3.8 ± 0.7 |
| C=C1CCN(C)C1(O)CCl | 6.0 ± 0.7 |
| CN1CCCCO/C1=C\Cl | 15.6 ± 0.7 |
| CN1CC=CCOC1CCl | 20.8 ± 0.7 |

| isomer | energy |
|---|---|
| C#CCCC(=O)N(C)C[N+](=O)[O-] | 0.0 |
| C#CCCC(=O)N(C)CON=O | 1.1 ± 0.8 |
| C#CCCC1(ON=O)OCN1C | 31.6 ± 0.8 |
| C#CC/C=C(\[O-])N(C)C[N+](=O)O | 57.4 ± 2.2 |

| isomer | energy |
|---|---|
| CC(=O)N(C)CC(F)F | 0.0 |
| CO/C(C)=N\CC(F)F | 20.8 ± 0.6 |
| C=C(O)N(C)CC(F)F | 24.7 ± 0.6 |
| C=C([O-])[NH+](C)CC(F)F | 40.3 ± 0.6 |